Computed reactions, easiest found (electronic energies, gas phase; reactants and products apart; closed-shell steps only)

reactant: C#CC1(N)C=C(NCC)OS1
product: C#C.CCNc1cc(=N)so1
barrier: 235 ± 3 kJ/mol
reaction energy: 32 ± 3 kJ/mol

reactant: C#CC1(N)C=C(NCC)OS1
product: C#CC1(N)CC(=N)OS1.C=C
barrier: 240 ± 3 kJ/mol
reaction energy: 65 ± 3 kJ/mol

reactant: C#CC1(N)C=C(NCC)OS1
product: C=C1[C@@H]2/C(=N\CC)OS[C@]12N
barrier: 248 ± 3 kJ/mol
reaction energy: -3 ± 3 kJ/mol

reactant: C#CC1(N)C=C(NCC)OS1
product: C#CC1(N)C/C(=N/CC)OS1
barrier: 259 ± 3 kJ/mol
reaction energy: -29 ± 3 kJ/mol

reactant: C#CC1(N)C=C(NCC)OS1
product: C#CC(N)(C=C=NCC)SO
barrier: 288 ± 3 kJ/mol
reaction energy: 74 ± 3 kJ/mol


reactant: C[C@]12CC[C@](C)(O1)C2=O
product: CC(=O)CCC(C)=C=O
barrier: 165 ± 8 kJ/mol
reaction energy: -25 ± 2 kJ/mol

reactant: C[C@]12CC[C@](C)(O1)C2=O
product: CC1=CCC(C)(O)C1=O
barrier: 232 ± 2 kJ/mol
reaction energy: -99 ± 2 kJ/mol

reactant: C[C@]12CC[C@](C)(O1)C2=O
product: C=C1CCC(C)(O)C1=O
barrier: 254 ± 2 kJ/mol
reaction energy: -71 ± 2 kJ/mol


reactant: CC(O)OOF.NC(F)=C=C=O
product: CC(O)OOC(=C=O)C(=N)F.F
barrier: 20 ± 4 kJ/mol
reaction energy: -317 ± 4 kJ/mol


reactant: CCOC(=C=S)C#N
product: C=C.N#CC(=O)C=S
barrier: 207 ± 2 kJ/mol
reaction energy: 35 ± 2 kJ/mol

reactant: CCOC(=C=S)C#N
product: CC=O.N#CC#CS
barrier: 212 ± 3 kJ/mol
reaction energy: 47 ± 2 kJ/mol

reactant: CCOC(=C=S)C#N
product: N#CC1=[O+]CCC1[S-]
barrier: 222 ± 2 kJ/mol
reaction energy: 79 ± 9 kJ/mol

reactant: CCOC(=C=S)C#N
product: C=C.N#CC(O)=C=S
barrier: 266 ± 2 kJ/mol
reaction energy: 85 ± 2 kJ/mol

reactant: CCOC(=C=S)C#N
product: N=C1CCOC1=C=S
barrier: 378 ± 9 kJ/mol
reaction energy: -22 ± 2 kJ/mol


reactant: CC1=CC1(CF)C(C)(C)CF
product: C=C(C)CF.CC1=C(CF)C1
barrier: 249 ± 3 kJ/mol
reaction energy: 110 ± 3 kJ/mol

reactant: CC1=CC1(CF)C(C)(C)CF
product: C=C(/C(C)=C\F)C(C)(C)CF
barrier: 273 ± 3 kJ/mol
reaction energy: -107 ± 3 kJ/mol

reactant: CC1=CC1(CF)C(C)(C)CF
product: CC1=C(C(C)(C)CF)C1CF
barrier: 370 ± 3 kJ/mol
reaction energy: -18 ± 3 kJ/mol

reactant: CC1=CC1(CF)C(C)(C)CF
product: C=C1C=C1CF.CC(C)CF
barrier: 405 ± 4 kJ/mol
reaction energy: 132 ± 3 kJ/mol


reactant: N=CON
product: [NH-]OC=[NH2+]
barrier: 133 ± 1 kJ/mol
reaction energy: 124 ± 1 kJ/mol

reactant: N=CON
product: C#N.[NH3+][O-]
barrier: 136 ± 1 kJ/mol
reaction energy: 154 ± 1 kJ/mol

reactant: N=CON
product: NNC=O
barrier: 204 ± 1 kJ/mol
reaction energy: -120 ± 1 kJ/mol

reactant: N=CON
product: NC1NO1
barrier: 240 ± 1 kJ/mol
reaction energy: 42 ± 1 kJ/mol


reactant: CCSC(=O)S.CNC1CC1=O
product: CCS[C@@](O)(S)N(C)[C@@H]1CC1=O
barrier: 170 ± 4 kJ/mol
reaction energy: 20 ± 4 kJ/mol


reactant: CC/C(O)=N\C#CF
product: CCC(=O)NC#CF
barrier: 145 ± 2 kJ/mol
reaction energy: -27 ± 2 kJ/mol

reactant: CC/C(O)=N\C#CF
product: C/C=C(\O)N=C=CF
barrier: 186 ± 2 kJ/mol
reaction energy: -24 ± 2 kJ/mol

reactant: CC/C(O)=N\C#CF
product: C/C=C(/O)N=C=CF
barrier: 197 ± 2 kJ/mol
reaction energy: -25 ± 2 kJ/mol

reactant: CC/C(O)=N\C#CF
product: OC1(N=C=CF)CC1
barrier: 227 ± 9 kJ/mol
reaction energy: 18 ± 2 kJ/mol

reactant: CC/C(O)=N\C#CF
product: C=C(O)N=C=C(C)F
barrier: 328 ± 2 kJ/mol
reaction energy: -43 ± 2 kJ/mol

reactant: CC/C(O)=N\C#CF
product: OC1CCC(F)=C=N1
barrier: 408 ± 2 kJ/mol
reaction energy: 10 ± 2 kJ/mol